Computed reactions, easiest found (gas phase, electronic energies; relative to separate molecules; closed-shell steps only; ±0.8 kcal/mol)

{"reactant": "C/C=C(\\F)N=O.OC1OCS1", "reactions_kcal_mol": [{"product": "CC[C@@](F)(N=O)O[C@@H]1OCS1", "barrier": 59, "reaction_energy": -16, "type": "addition"}]}